[3+2] cycloaddition, calculated (gas phase, no zero-point energy; relative to separate molecules; closed-shell steps only; ±0.7 kcal/mol)

barrier, reaction energy in kcal/mol
C=[N+](C)[O-].NC(=O)CN=C=S>>CN1CS/C(=N/CC(N)=O)O1  8  -21
C=[N+](C)[O-].O=C(O)CCN=C=S>>CN1CS/C(=N/CCC(=O)O)O1  10  -20
C=[N+]=[N-].CC(=O)OCN=C=S>>CC(=O)OC/N=C1/CN=NS1  12  -20
COCN=C=S.O=[O+][O-]>>COC/N=C1\OOOS1  14  -25
C#[N+][O-].O=CCN=C=S>>O=CC/N=c1\oncs1  14  -35
C=CCN=C=S.C=[N+]=[N-]>>S=C=NCC1CN=NC1  14  -38
C#[N+][O-].OCCN=C=S>>OCC/N=c1\oncs1  16  -34
C=[N+]=[N-].CN=C=S>>C/N=C1\CN=NS1  17  -15
N#CCN=C=S.[N-]=[N+]=N>>N#CC/N=c1\[nH]nns1  21  -15
CN=[N+]=[N-].N#CCN=C=S>>Cn1nn/c(=N\CC#N)s1  26  -10
C=[N+]=[N-].N#CCCN=C=S>>N#CCCN1CN=NC1=S  27  -28
CC(=O)CCN=C=S.O=[O+][O-]>>CC(=O)CCN1OOOC1=S  28  -14
C=[N+]=[N-].CN=C=S>>CN1CN=NC1=S  31  -25
CN=C=S.O=[N+]([O-])O>>C/N=C1\ON(O)OS1  43  21
Nc1ccc(CN=C=S)cc1.O=[N+]([O-])O>>Nc1ccc(C/N=C2\ON(O)OS2)cc1  44  22